Calculated reactions (gas phase, no zero-point energy; relative to separate molecules; closed-shell steps only; machine-learned potential)

Start: C=C(C)C(/C=C/C)OC

| product | barrier (kcal/mol) | kind |
|---|---|---|
| C=C(C)/C=C/CC.C=O | 46.1 ± 0.4 | loss of formaldehyde |
| C=C1C[C@@H](CC)[C@H]1OC | 62.9 ± 2.0 |  |
| C=C1C[C@@H](C)C[C@H]1OC | 68.7 ± 2.0 |  |
| C=C(C)/C(=C/CC)OC | 87.8 ± 0.4 | [1,3] hydrogen shift |
| C.C=C(C)C(=O)/C=C/C | 108.2 ± 2.0 | loss of methane |


Start: CC[C@@](C)(ON)[C@@H](C)C(C)=O

| product | barrier (kcal/mol) | kind |
|---|---|---|
| C=CC(C)=O.CCC(C)=O.N | 71.6 ± 2.2 |  |
| C.CC[C@@]1(C)ONC(=O)[C@@H]1C | 73.8 ± 0.8 | loss of methane |
| CC[C@@]1(C)ON[C@](C)(O)[C@@H]1C | 79.3 ± 2.1 |  |
| CC[C@@](C)([NH2+][O-])[C@@H](C)C(C)=O | 87.9 ± 0.8 | [1,2] shift of a group |
| C=C(CC)ON.CCC(C)=O | 107.8 ± 0.8 |  |


Start: O=CCOCCO

| product | barrier (kcal/mol) | kind |
|---|---|---|
| C=CO.O=CCO | 59.8 ± 0.3 |  |
| O/C=C/OCCO | 72.4 ± 0.3 | [1,3] hydrogen shift |
| C=COCC=O.O | 75.6 ± 0.3 | loss of water |
| O[C@@H]1COC[C@@H]1O | 81.4 ± 0.3 |  |
| C=C=O.OCCO | 84.0 ± 0.3 | loss of ketene |
| O=CCOCC=O.[H][H] | 95.8 ± 0.3 | loss of hydrogen |
| COCC(O)C=O | 98.3 ± 0.3 |  |
| C=O.COCC=O | 105.6 ± 0.3 | loss of formaldehyde |


Start: N[C@@]1(F)C[C@@H](O)O1

| product | barrier (kcal/mol) | kind |
|---|---|---|
| N=C(F)CC=O.O | 39.6 ± 0.5 | loss of water |
| C=C(N)F.O=CO | 40.8 ± 0.5 | retro-[2+2] cycloaddition |
| NC(O)(F)CC=O | 47.2 ± 0.5 |  |


Start: COCc1ccco1.S

| product | barrier (kcal/mol) | kind |
|---|---|---|
| COC[C@@H]1C=C[C@@H](S)O1 | 39.3 ± 0.6 | addition |
| COCC1(S)CC=CO1 | 48.6 ± 0.6 | addition |
| COCC1=CCC(S)O1 | 49.7 ± 0.6 | addition |
| COC[C@@H]1OC=C[C@H]1S | 50.4 ± 2.1 | addition |
| CO.SCc1ccco1 | 54.1 ± 2.1 |  |


Start: BC.COC[Si](C)(C)C

| product | barrier (kcal/mol) | kind |
|---|---|---|
| CBC(OC)[Si](C)(C)C.[H][H] | 23.1 ± 0.6 |  |
| BC(OC)[Si](C)(C)C.C | 29.9 ± 0.6 |  |
| BC[Si](C)(C)COC.C | 32.6 ± 0.6 |  |